Computed barriers for different R in [R]C1=CC1 with methyl azide ([3+2] cycloaddition) (gas phase, no zero-point energy; relative to separate molecules; lowest routes found; ±0.7 kcal/mol)

R = formyl: CN=[N+]=[N-].O=CC1=CC1 → CN1N=N[C@@H]2C[C@@]21C=O

| R | barrier (kcal/mol) | reaction energy (kcal/mol) |
|---|---|---|
| formyl | 9.9 | -54.1 |
| H | 12.8 | -53.0 |
| 2-furyl | 14.1 | -49.3 |
| 2-thienyl | 14.2 | -49.7 |
| cyclopropyl | 14.8 | -50.9 |